Easiest reactions found, calculated (gas phase, electronic energies; reactants and products apart; closed-shell steps only)

Reactant: CC1(C)CC12C=C[C+](F)C=C2
Product: CC[CH+]Cc1ccc(F)cc1
Reaction energy: 0.85 ± 0.03 eV
Barrier: 1.80 ± 0.03 eV

Reactant: CC1(C)CC12C=C[C+](F)C=C2
Product: CC1(C)C[C+]2C=CC1(F)C=C2
Reaction energy: 2.42 ± 0.03 eV
Barrier: 3.51 ± 0.03 eV

* * *

Reactant: C#N.C/N=C\C=O
Product: CN(C=N)C=C=O
Reaction energy: -0.42 ± 0.02 eV
Barrier: 1.99 ± 0.02 eV

* * *

Reactant: C=COC.C=NCN(C)C
Product: COC(C)C/N=C/N(C)C
Reaction energy: -1.58 ± 0.03 eV
Barrier: 1.44 ± 0.03 eV

* * *

Reactant: C=NC.C=P
Product: C=NCPC
Reaction energy: -1.25 ± 0.02 eV
Barrier: 0.81 ± 0.02 eV

Reactant: C=NC.C=P
Product: C=NCCP
Reaction energy: -1.10 ± 0.02 eV
Barrier: 0.85 ± 0.02 eV

Reactant: C=NC.C=P
Product: C1CPCN1
Reaction energy: -1.81 ± 0.02 eV
Barrier: 2.78 ± 0.02 eV

* * *

Reactant: CO[C@@H]1O[C@@H](C)CCC1=O
Product: C=O.CC1CCC(O)=CO1
Reaction energy: 1.12 ± 0.02 eV
Barrier: 2.51 ± 0.02 eV

Reactant: CO[C@@H]1O[C@@H](C)CCC1=O
Product: COC1=C(O)CCC(C)O1
Reaction energy: 0.42 ± 0.02 eV
Barrier: 3.45 ± 0.02 eV

Reactant: CO[C@@H]1O[C@@H](C)CCC1=O
Product: C/C=C\CC(=O)C(O)OC
Reaction energy: 0.55 ± 0.02 eV
Barrier: 3.61 ± 0.02 eV

Reactant: CO[C@@H]1O[C@@H](C)CCC1=O
Product: C=C[C@H](C)O[C@H](C=O)OC
Reaction energy: 1.29 ± 0.02 eV
Barrier: 3.73 ± 0.02 eV

Reactant: CO[C@@H]1O[C@@H](C)CCC1=O
Product: C=O.CC1CCC([O-])=C[OH+]1
Reaction energy: 3.61 ± 0.02 eV
Barrier: 3.90 ± 0.02 eV

* * *

Reactant: O=CCCCCC(=O)OO
Product: OOC1(O)CCCC=CO1
Reaction energy: 0.66 ± 0.02 eV
Barrier: 2.10 ± 0.02 eV

Reactant: O=CCCCCC(=O)OO
Product: C=C(O)OO.C=CCC=O
Reaction energy: 2.31 ± 0.02 eV
Barrier: 3.25 ± 0.02 eV

Reactant: O=CCCCCC(=O)OO
Product: O=CCCC/C=C(\O)OO
Reaction energy: 1.25 ± 0.02 eV
Barrier: 3.48 ± 0.02 eV